Calculated reaction energies (electronic energies, gas phase; products apart; closed-shell steps only; from a machine-learned potential)

BCN([SiH3])SN

| product | reaction energy (kJ/mol) | kind |
|---|---|---|
| BCN=S.N[SiH3] | 113 ± 9 |  |
| B[SiH2]N(C)SN | 24 ± 2 |  |
| N=[S+][BH2-]CN[SiH3] | 47 ± 2 |  |

---

C=NN(C)[C@@](C)(CO)[C@H](F)S

| product | reaction energy (kJ/mol) | kind |
|---|---|---|
| C=NN(C)C(C)(C=S)CO.F | 39 ± 3 | loss of hydrogen fluoride |
| C#N.CN[C@@](C)(CO)[C@H](F)S | -55 ± 3 | loss of hydrogen cyanide |
| C/C(=C/O)C(F)S.C/N=N/C | 55 ± 3 |  |

---

C[SiH2]N(C)CO

| product | reaction energy (kJ/mol) | kind |
|---|---|---|
| C=NC.C[SiH2]O | 5 ± 2 |  |
| C=O.CN[SiH2]C | 76 ± 2 | loss of formaldehyde |
| [CH2-][SiH2][NH+](C)CO | 188 ± 2 | [1,3] hydrogen shift |
| O.[CH2-]/[N+](C)=[SiH]/C | 204 ± 2 | loss of water |
| C=N[SiH2]C.CO | 110 ± 2 | loss of methanol |
| CN1[C@@H](O)[Si@@H]1C.[H][H] | 211 ± 2 | loss of hydrogen |

---

CCC(CF)(CC(C)C)OC

| product | reaction energy (kJ/mol) | kind |
|---|---|---|
| CC/C(=C\F)CC(C)C.CO | 63 ± 3 | loss of methanol |
| C/C=C(\CF)CC(C)C.CO | 62 ± 3 | loss of methanol |
| C/C=C(\CC(C)C)OC.CF | 79 ± 3 | loss of fluoromethane |

---

C=C=C1CC(=N)N(C)CC1=C

| product | reaction energy (kJ/mol) | kind |
|---|---|---|
| C#CC1=C(C)CN(C)C(=N)C1 | -18 ± 3 | [1,5] hydrogen shift |
| C=C=C(C)C(=C)CN(C)C#N | 49 ± 3 |  |

---

CC(C)N(C)F

| product | reaction energy (kJ/mol) | kind |
|---|---|---|
| C=NC(C)C.F | -128 ± 2 | loss of hydrogen fluoride |
| CN=C(C)C.F | -140 ± 2 | loss of hydrogen fluoride |
| C/C=N/C.CF | -76 ± 2 | loss of fluoromethane |
| C/C=N\C.CF | -61 ± 2 | loss of fluoromethane |